Easiest reactions found, calculated (gas phase, electronic energies; reactants and products apart; from a machine-learned potential, ±0.5 kcal/mol)

# O=C(O)CF.S
- OC(O)(S)CF: ΔE 3.0 kcal/mol, barrier 40.8 kcal/mol
- O.O=C(S)CF: ΔE 4.9 kcal/mol, barrier 44.8 kcal/mol
# O=C(O)CB(O)O.S
- O.O=C(O)CB(O)S: ΔE 14.8 kcal/mol, barrier 32.7 kcal/mol
- O.O=C(S)CB(O)O: ΔE 6.8 kcal/mol, barrier 49.4 kcal/mol
# BO.O=C(O)CO
- OCC1(O)O[BH2-][OH+]1: ΔE 11.9 kcal/mol, barrier 17.7 kcal/mol
- O=C(CO)O[BH2-][OH2+]: ΔE -10.9 kcal/mol, barrier 19.5 kcal/mol
- O=C(O)COBO.[H][H]: ΔE -24.6 kcal/mol, barrier 23.0 kcal/mol
- BOC(O)(O)CO: ΔE 4.1 kcal/mol, barrier 40.8 kcal/mol
# BO.NCCC(=O)O
- NCCC(O)OBO: ΔE -40.1 kcal/mol, barrier 15.2 kcal/mol
- NCCC(=O)OBO.[H][H]: ΔE -22.8 kcal/mol, barrier 33.1 kcal/mol
- NCC(BO)C(=O)O.[H][H]: ΔE 2.5 kcal/mol, barrier 42.6 kcal/mol
# BO.O=C(O)CCl
- OBOC(O)CCl: ΔE -39.5 kcal/mol, barrier 13.9 kcal/mol
- OC1(CCl)O[BH2-][OH+]1: ΔE 12.3 kcal/mol, barrier 18.3 kcal/mol
- O=CCCl.OBO: ΔE -27.2 kcal/mol, barrier 24.7 kcal/mol
- O=C(CCl)OBO.[H][H]: ΔE -24.5 kcal/mol, barrier 32.7 kcal/mol
- BOC(O)(O)CCl: ΔE 0.4 kcal/mol, barrier 39.8 kcal/mol
- BOC(=O)CCl.O: ΔE 7.6 kcal/mol, barrier 45.4 kcal/mol
- CC(=O)O.OBCl: ΔE -43.9 kcal/mol, barrier 65.2 kcal/mol
# BO.CN(C)CC(=O)O
- CN(C)CC(O)OBO: ΔE -39.1 kcal/mol, barrier 16.5 kcal/mol
- BOC(O)(O)CN(C)C: ΔE 1.8 kcal/mol, barrier 41.2 kcal/mol
# BO.CC(=O)O
- CC1(O)O[BH2-][OH+]1: ΔE 14.8 kcal/mol, barrier 17.6 kcal/mol
- CC(=O)OBO.[H][H]: ΔE -25.1 kcal/mol, barrier 28.7 kcal/mol
- BOC(C)(O)O: ΔE 4.2 kcal/mol, barrier 39.3 kcal/mol
# NO.O=C(O)CCl
- NOC(O)(O)CCl: ΔE -5.9 kcal/mol, barrier 36.1 kcal/mol
- O.O=C(CCl)NO: ΔE -4.3 kcal/mol, barrier 38.5 kcal/mol
- ONC(O)(O)CCl: ΔE -5.5 kcal/mol, barrier 39.1 kcal/mol
# CSCC(=O)O.NO
- CSC=C(O)O.NO: ΔE 19.2 kcal/mol, barrier 35.6 kcal/mol
- CSCC(O)(O)NO: ΔE -4.1 kcal/mol, barrier 40.0 kcal/mol
- CSCC(=O)NO.O: ΔE -3.2 kcal/mol, barrier 43.5 kcal/mol
# NO.O=C(O)CCC(=O)O
- NOC1(O)CCC(O)(O)O1: ΔE 4.6 kcal/mol, barrier 32.7 kcal/mol
- NOC(O)(O)CCC(=O)O: ΔE -3.3 kcal/mol, barrier 38.5 kcal/mol
- NOC(=O)CCC(=O)O.O: ΔE -3.7 kcal/mol, barrier 40.7 kcal/mol
# COC(=O)CC(=O)O.NO
- COC(=O)CC(O)(O)NO: ΔE -4.3 kcal/mol, barrier 29.1 kcal/mol
- COC(O)(CC(=O)O)NO: ΔE -0.4 kcal/mol, barrier 33.1 kcal/mol
- COC(=O)CC(=O)ON.O: ΔE -1.6 kcal/mol, barrier 45.7 kcal/mol
# CP(C)CC(=O)O.NO
- CP(C)CC(O)(O)NO: ΔE -1.0 kcal/mol, barrier 34.2 kcal/mol
- CP(C)CC(=O)NO.O: ΔE -2.2 kcal/mol, barrier 35.7 kcal/mol